[R]CC(=O)Cl with hydrogen cyanide (addition): computed barriers for 12 substituents R (gas phase, no zero-point energy; relative to separate molecules; lowest routes found; from a machine-learned potential)

R = oxiranyl: C#N.O=C(Cl)CC1CO1 → N=CO/C(Cl)=C\C1CO1

| R | barrier (kcal/mol) | reaction energy (kcal/mol) |
|---|---|---|
| allyl | 43.5 ± 0.6 | 12.5 ± 0.6 |
| cyclobutyl | 46.7 ± 0.7 | 12.3 ± 0.7 |
| cyanomethyl | 43.4 ± 0.6 | 13.0 ± 0.6 |
| 4-chlorophenyl | 42.1 ± 0.9 | 9.8 ± 0.9 |
| carboxymethyl | 45.4 ± 0.7 | 13.6 ± 0.7 |
| vinyl | 39.0 ± 0.6 | 7.8 ± 0.6 |
| oxiranyl | 41.8 ± 0.6 | 12.0 ± 0.6 |
| fluoro | 45.2 ± 0.5 | 13.3 ± 0.5 |
| H | 43.6 ± 0.4 | 14.8 ± 0.4 |
| 2-hydroxyethyl | 43.9 ± 0.6 | 12.7 ± 0.6 |
| ethyl | 42.9 ± 0.6 | 12.6 ± 0.6 |
| bromo | 41.8 ± 0.5 | 11.8 ± 0.5 |